Calculated reactions, lowest barriers found (gas phase, electronic energies; reactants and products apart; closed-shell steps only; from a machine-learned potential)

O=CCN=C=CCCBr

| product | barrier (eV) | reaction energy (eV) |
|---|---|---|
| C=COC(C#N)CCBr | 1.51 ± 0.03 | -0.61 ± 0.03 |
| BrCC/C=C1\N=CCO1 | 1.85 ± 0.03 | -0.83 ± 0.03 |
| OC1CN1C#CCCBr | 2.19 ± 0.03 | 1.34 ± 0.03 |
| Br.C=CC=C=NCC=O | 2.56 ± 0.03 | 0.77 ± 0.03 |
| [O-]/C=C\[N+]#CCCCBr | 2.65 ± 0.03 | 0.38 ± 0.03 |

---

C=CC(C)(NCNCO)SC

| product | barrier (eV) | reaction energy (eV) |
|---|---|---|
| C=C/C(C)=N/CNCO.CS | 1.66 ± 0.03 | 0.61 ± 0.03 |
| C/C=C(\C)SC.N=CNCO | 2.27 ± 0.03 | -0.14 ± 0.03 |
| C=CC(C)(NCN=C)SC.O | 2.46 ± 0.03 | 0.51 ± 0.03 |
| C=CC(C)(N=C)SC.NCO | 2.47 ± 0.03 | 0.70 ± 0.03 |

---

CC1=C[C@@H](F)NS[C@]1(C)Cl

| product | barrier (eV) | reaction energy (eV) |
|---|---|---|
| C=C1SNC(F)C=C1C.Cl | 1.56 ± 0.03 | 0.71 ± 0.03 |
| CC1=CC=NSC1(C)Cl.F | 1.65 ± 0.03 | 0.13 ± 0.03 |
| C=C1C=CNSC1(C)Cl.F | 2.46 ± 0.03 | 0.51 ± 0.03 |
| CC1=C=CNSC1(C)Cl.F | 3.47 ± 0.03 | 2.18 ± 0.03 |

---

O=NC1CNC1=O

| product | barrier (eV) | reaction energy (eV) |
|---|---|---|
| O=C1NCC=NO1 | 1.70 ± 0.02 | -1.42 ± 0.02 |
| O=C=NC/C=N\O | 1.72 ± 0.02 | -1.05 ± 0.02 |
| C=NC(=O)/C=N\O | 2.00 ± 0.02 | -0.33 ± 0.02 |
| C=CN=O.N=C=O | 2.02 ± 0.02 | 0.21 ± 0.02 |
| O=C1[NH+]=CC1N[O-] | 2.26 ± 0.02 | 1.63 ± 0.09 |
| O=C1NC/C1=N/O | 2.41 ± 0.02 | -0.49 ± 0.02 |

---

CC1(C)CC1(N)O

| product | barrier (eV) | reaction energy (eV) |
|---|---|---|
| CC1(C)CC1=O.N | 1.90 ± 0.02 | 0.91 ± 0.02 |
| CC(C)(C)C(N)=O | 1.91 ± 0.02 | -1.53 ± 0.02 |
| CC(C)(C)C(=N)O | 2.50 ± 0.09 | -1.07 ± 0.02 |
| CC(C)CC(=N)O | 2.54 ± 0.02 | -1.03 ± 0.02 |
| CC1(C)CC1=N.O | 2.79 ± 0.02 | 0.98 ± 0.02 |
| C=C(N)C(C)(C)O | 3.05 ± 0.09 | -0.44 ± 0.02 |
| CC1(C)C=C1N.O | 3.20 ± 0.02 | 1.58 ± 0.02 |

---

CC1=NCC1C=O

| product | barrier (eV) | reaction energy (eV) |
|---|---|---|
| C=N/C(C)=C\C=O | 1.26 ± 0.02 | -0.21 ± 0.02 |
| C/C=N/CC=C=O | 2.44 ± 0.09 | -0.07 ± 0.02 |
| C=C=NC/C=C/O | 2.49 ± 0.02 | 0.61 ± 0.02 |
| CC1=NC/C1=C/O | 2.90 ± 0.02 | 0.32 ± 0.02 |
| C[C@@]12N=C[C@@H]1CO2 | 3.32 ± 0.02 | 0.86 ± 0.02 |

---

C=CC(CON)(NC)OC

| product | barrier (eV) | reaction energy (eV) |
|---|---|---|
| C/C=C(\CON)NC.C=O | 1.70 ± 0.03 | 0.25 ± 0.03 |
| CNC1(OC)CCNOC1 | 2.56 ± 0.03 | -0.60 ± 0.03 |
| C=[C-]C(CON)([NH2+]C)OC | 2.92 ± 0.03 | 2.59 ± 0.03 |

---

C=C/C(C#N)=C/C

| product | barrier (eV) | reaction energy (eV) |
|---|---|---|
| CC1CC=C1C#N | 1.93 ± 0.02 | 0.48 ± 0.02 |
| C=CC(=C=N)C=C | 2.79 ± 0.02 | 1.34 ± 0.02 |

---

O=C1CC(S)O1.SCCC1=[S+][BH2-]1

| product | barrier (eV) | reaction energy (eV) |
|---|---|---|
| [O-]/C(CC(O)S)=[S+]/CCC1=[S+][BH2-]1 | 2.00 ± 0.04 | -0.64 ± 0.04 |

---

O=NC(=O)C12CN1N2

| product | barrier (eV) | reaction energy (eV) |
|---|---|---|
| C=NC(=N)C(=O)N=O | 0.90 ± 0.09 | -2.16 ± 0.09 |
| O=C(N[O-])C12C[N+]1=N2 | 1.31 ± 0.10 | 0.58 ± 0.09 |
| C=C(N=N)C(=O)N=O | 1.73 ± 0.09 | -1.21 ± 0.09 |
| O=N/C(O)=C1\CN=N1 | 1.84 ± 0.09 | -1.01 ± 0.09 |
| C=N.N#CC(=O)N=O | 2.33 ± 0.09 | -1.45 ± 0.09 |
| N=CC(=N)C(=O)N=O | 2.77 ± 0.09 | -2.31 ± 0.09 |

---

COCO[C@@H](O)[C@@H](C)S

| product | barrier (eV) | reaction energy (eV) |
|---|---|---|
| CC(S)C=O.COCO | 2.05 ± 0.03 | 0.47 ± 0.03 |

---

CBCOC(=O)CN

| product | barrier (eV) | reaction energy (eV) |
|---|---|---|
| C=N.CBCO.[C-]#[O+] | 3.29 ± 0.02 | 1.72 ± 0.02 |
| CBCO.NC=C=O | 3.57 ± 0.02 | 1.95 ± 0.02 |